Calculated barriers (gas phase, no zero-point energy; relative to separate molecules; from a machine-learned potential, ±0.03 eV)

reactant: COS/[C-]=N\CBr
product: CO.S=[C-]/N=C/Br
barrier: 0.30 eV

reactant: O=C1C2NN12.c1cocn1
product: C1=N[C@H]2[C@@H](O1)OC1=NN[C@H]12
barrier: 0.76 eV

reactant: O=C1C2NN12.c1cocn1
product: C1=N[C@H]2O[C@@H]1O[C@@]21[C@@H]2NN21
barrier: 1.22 eV